Addition, calculated (gas phase, no zero-point energy; relative to separate molecules; closed-shell steps only)

(barrier, reaction energy; kcal/mol)
CC(=O)NN(C)C.O=CO → CN(C)NC(C)(O)OC=O: 21.8 ± 0.7, 3.0 ± 0.7
C=CC(=C)C.CC(=O)NCN → C/C=C(/C)CCC(=O)NCN: 54.4 ± 2.1, -20.9 ± 0.8
C1=CCC=C1.NC(=O)CC(=O)O → NC(=O)CC(O)(O)C1C=CC=C1: 38.9 ± 0.8, -1.4 ± 0.8
C#CCNC(C)=O.P → C#CCNC(C)OP: 64.6 ± 0.6, -1.6 ± 0.6
NC(=O)COC(F)(F)F.c1cc[nH]c1 → N=C(COC(F)(F)F)OC1CC=CN1: 43.2 ± 1.0, 15.7 ± 1.0
CC(=O)NO.c1ccoc1 → C/C(=N/O)OC1C=COC1: 41.5 ± 0.7, 11.0 ± 0.7
C=C/C=C/OC.CC(=O)NO → C=CCC(OC)O/C(C)=N\O: 35.3 ± 0.8, -3.3 ± 0.8
C#N.NC(=O)COc1ccccc1 → N=COC(=N)COc1ccccc1: 33.4 ± 0.9, 8.6 ± 0.9
Br.CC(=O)Nc1cccs1 → CC(O)(Br)Nc1cccs1: 10.3 ± 0.7, 3.0 ± 0.7
CCP/C=C/N.N#C[C@@H]1O[C@H]1F → CCP[C@H](C=N)/N=C/[C@@H]1O[C@H]1F: 50.1 ± 0.8, -2.7 ± 0.8
CCN1C=N1.NSCC=O → CCN1NC1O/C=C/SN: 23.3 ± 0.7, -23.5 ± 0.7
C=CC(=C)C.CSCC(N)=O → C/C=C(/C)CC(SC)C(N)=O: 47.2 ± 2.1, -20.3 ± 0.8
C=C/C=C/OC.CC(=O)N[SiH3] → CO/C=C/CCN([SiH3])C(C)=O: 72.7 ± 0.8, -13.3 ± 0.8
CN1CC=CS1.O=CC1NCN1 → CN1C=CC(OCC2NCN2)S1: 37.3 ± 0.9, -11.2 ± 0.8
C=CO.CC(C)CC(N)=O → C=COC(N)(O)CC(C)C: 33.5 ± 0.7, 5.2 ± 0.7